Easiest reactions found, calculated (gas phase, electronic energies; reactants and products apart; closed-shell steps only; machine-learned potential, ±3 kJ/mol)

# COCBS.C[SiH2]CC=S

| product | barrier (kJ/mol) | reaction energy (kJ/mol) | kind |
|---|---|---|---|
| C.C[SiH](CC=S)OCBS | 286 | -192 |  |
| COC(BS)C=S.C[SiH2]C | 322 | 1 |  |

# CN[C@H]1N[SiH2][C@@H](CCl)N1

| product | barrier (kJ/mol) | reaction energy (kJ/mol) | kind |
|---|---|---|---|
| C/N=C\NC(CCl)[SiH2]N | 218 | 5 |  |